Calculated reaction energies (electronic energies, gas phase; reactants and products apart; ±0.6 kcal/mol)

reaction, reaction energy (kcal/mol)
C/N=C/O/C(C)=C(\C)O>>C/C(O)=C(/C)N(C)C=O  -20
C/N=C/O/C(C)=C(\C)O>>C/N=C/OC(C)C(C)=O  -14
C/N=C/O/C(C)=C(\C)O>>C.C/N=C/OC(C)=C=O  +25
CC(C#N)CO.F[C@H]1N[C@H]2C[C@@H]12>>C[C@@H](CO)C(=N)N1[C@H]2C[C@H]2[C@H]1F  -8